Easiest reactions found, calculated (electronic energies, gas phase; relative to separate molecules; products apart, ions in contact; closed-shell steps only; machine-learned potential)

reactant: CO[C@@](C)(CO)[C@H](N)CO
product: C=O.COC(C)(CN)CO
barrier: 96.0 ± 0.7 kcal/mol
reaction energy: 17.7 ± 0.7 kcal/mol

reactant: CO[C@@](C)(CO)[C@H](N)CO
product: C=O.CO[C@H](C)[C@H](N)CO
barrier: 101.5 ± 0.7 kcal/mol
reaction energy: 21.2 ± 0.7 kcal/mol

* * *

reactant: S=C1COCC2=C1C2=S
product: S=C1C2=COCC(S)=C12
barrier: 50.3 ± 0.7 kcal/mol
reaction energy: 9.3 ± 0.6 kcal/mol

reactant: S=C1COCC2=C1C2=S
product: S=C1C2=C1C(S)=COC2
barrier: 62.0 ± 0.6 kcal/mol
reaction energy: -2.1 ± 0.6 kcal/mol

reactant: S=C1COCC2=C1C2=S
product: S=C1COC=C2C(S)=C12
barrier: 63.5 ± 0.6 kcal/mol
reaction energy: 17.8 ± 0.6 kcal/mol

* * *

reactant: O=C1COC1Cl
product: Cl[C@@]12CO[C@@H]1O2
barrier: 47.8 ± 0.4 kcal/mol
reaction energy: 28.8 ± 0.4 kcal/mol

reactant: O=C1COC1Cl
product: C=C=O.O=CCl
barrier: 51.3 ± 2.0 kcal/mol
reaction energy: -1.4 ± 0.4 kcal/mol

reactant: O=C1COC1Cl
product: C=O.O=C=CCl
barrier: 52.9 ± 2.0 kcal/mol
reaction energy: 20.8 ± 0.4 kcal/mol

reactant: O=C1COC1Cl
product: O=CC1(Cl)CO1
barrier: 59.2 ± 0.5 kcal/mol
reaction energy: 7.0 ± 0.4 kcal/mol

reactant: O=C1COC1Cl
product: O=C(Cl)C1CO1
barrier: 60.1 ± 0.4 kcal/mol
reaction energy: -3.9 ± 0.4 kcal/mol

reactant: O=C1COC1Cl
product: O=C1C=[O+]C1.[Cl-]
barrier: 67.7 ± 2.0 kcal/mol
reaction energy: 63.0 ± 2.0 kcal/mol

reactant: O=C1COC1Cl
product: Cl[C@@H]1O[C@]12CO2
barrier: 68.8 ± 0.5 kcal/mol
reaction energy: 30.9 ± 0.4 kcal/mol

reactant: O=C1COC1Cl
product: OC1=COC1Cl
barrier: 83.6 ± 0.4 kcal/mol
reaction energy: 19.2 ± 0.4 kcal/mol

* * *

reactant: CCC1(F)N=CCC(C)(C)O1
product: CCC1=NC=CC(C)(C)O1.F
barrier: 42.7 ± 0.8 kcal/mol
reaction energy: 10.9 ± 0.8 kcal/mol

reactant: CCC1(F)N=CCC(C)(C)O1
product: C=C/N=C(\F)CC.CC(C)=O
barrier: 53.3 ± 0.8 kcal/mol
reaction energy: 25.8 ± 0.8 kcal/mol

reactant: CCC1(F)N=CCC(C)(C)O1
product: C=C/N=C(/F)CC.CC(C)=O
barrier: 54.5 ± 0.8 kcal/mol
reaction energy: 28.4 ± 0.8 kcal/mol

reactant: CCC1(F)N=CCC(C)(C)O1
product: C=C(C)C/C=N\C(O)(F)CC
barrier: 68.0 ± 0.8 kcal/mol
reaction energy: 16.4 ± 0.8 kcal/mol

reactant: CCC1(F)N=CCC(C)(C)O1
product: CC/C(F)=N\C=C/C(C)(C)O
barrier: 68.7 ± 0.8 kcal/mol
reaction energy: 15.6 ± 0.8 kcal/mol

reactant: CCC1(F)N=CCC(C)(C)O1
product: CCC(=O)/N=C\CC(C)(C)F
barrier: 73.2 ± 0.8 kcal/mol
reaction energy: 1.6 ± 0.8 kcal/mol

reactant: CCC1(F)N=CCC(C)(C)O1
product: C/C=C(F)/N=C\CC(C)(C)O
barrier: 73.6 ± 0.8 kcal/mol
reaction energy: 23.1 ± 0.8 kcal/mol

reactant: CCC1(F)N=CCC(C)(C)O1
product: C/C=C(F)\N=C/CC(C)(C)O
barrier: 74.9 ± 0.8 kcal/mol
reaction energy: 23.7 ± 0.8 kcal/mol

* * *

reactant: CCSC1CS1.CSN=C(F)F
product: CCSC(C)C[S-].FC(F)=[N+]=S
barrier: 99.2 ± 2.2 kcal/mol
reaction energy: 34.6 ± 2.2 kcal/mol

* * *

reactant: O=C(O)CC(=O)OCO
product: C=O.O=C(O)CC(=O)O
barrier: 24.8 ± 0.4 kcal/mol
reaction energy: 16.7 ± 0.4 kcal/mol

reactant: O=C(O)CC(=O)OCO
product: C=C(O)OCO.O=C=O
barrier: 34.4 ± 0.4 kcal/mol
reaction energy: 19.4 ± 0.4 kcal/mol

reactant: O=C(O)CC(=O)OCO
product: O=C(O)/C=C(\O)OCO
barrier: 67.8 ± 0.4 kcal/mol
reaction energy: 11.3 ± 0.4 kcal/mol

reactant: O=C(O)CC(=O)OCO
product: O=C(C=C(O)O)OCO
barrier: 71.3 ± 0.4 kcal/mol
reaction energy: 7.0 ± 0.4 kcal/mol

reactant: O=C(O)CC(=O)OCO
product: O.O=C=CC(=O)OCO
barrier: 72.7 ± 0.4 kcal/mol
reaction energy: 30.3 ± 0.4 kcal/mol

* * *

reactant: O=NC(O)F.ON[C]C1=CC1
product: ON[C]C1(ONC(O)F)C=C1
barrier: 13.4 ± 0.8 kcal/mol
reaction energy: -26.5 ± 0.8 kcal/mol

* * *

reactant: N=NC/C(N)=C1\CC1O
product: C=C(N)[C@@H]1C[C@@H]1O.N#N
barrier: 11.6 ± 0.6 kcal/mol
reaction energy: -64.7 ± 0.6 kcal/mol

reactant: N=NC/C(N)=C1\CC1O
product: CC(=C/O)/C(N)=C/N=N
barrier: 42.0 ± 2.1 kcal/mol
reaction energy: -35.3 ± 0.6 kcal/mol

reactant: N=NC/C(N)=C1\CC1O
product: N=NCC(=N)C1=CC1.O
barrier: 50.2 ± 0.7 kcal/mol
reaction energy: 22.6 ± 0.6 kcal/mol

reactant: N=NC/C(N)=C1\CC1O
product: N=C1C[N+](=N)[C-]1CCO
barrier: 65.9 ± 0.6 kcal/mol
reaction energy: -13.8 ± 0.6 kcal/mol

* * *

reactant: C=C=CC1CS1.CC/N=N/CF
product: C=C[C@@H]([C@H]1CS1)N(CF)/N=C\C
barrier: 33.0 ± 0.8 kcal/mol
reaction energy: -30.4 ± 0.8 kcal/mol

reactant: C=C=CC1CS1.CC/N=N/CF
product: C#C[C@@H]([C@H]1CS1)N(CF)NCC
barrier: 35.2 ± 0.9 kcal/mol
reaction energy: -9.8 ± 0.8 kcal/mol

* * *

reactant: B/N=N/CN=C=O
product: [BH2-]1OC2=NCN=[N+]12
barrier: 19.6 ± 0.6 kcal/mol
reaction energy: 1.8 ± 0.5 kcal/mol

reactant: B/N=N/CN=C=O
product: Bn1[nH]cnc1=O
barrier: 30.1 ± 0.5 kcal/mol
reaction energy: -28.3 ± 0.5 kcal/mol

reactant: B/N=N/CN=C=O
product: Bn1nc[nH]c1=O
barrier: 36.3 ± 0.6 kcal/mol
reaction energy: -41.7 ± 0.5 kcal/mol

reactant: B/N=N/CN=C=O
product: B=NN1CN1C=O
barrier: 62.9 ± 0.5 kcal/mol
reaction energy: 47.7 ± 0.5 kcal/mol

* * *

reactant: OC1CSS1
product: [OH+]=CCS[S-]
barrier: 38.4 ± 2.0 kcal/mol
reaction energy: 37.4 ± 2.0 kcal/mol

reactant: OC1CSS1
product: C=S.OC=S
barrier: 57.0 ± 2.0 kcal/mol
reaction energy: 21.0 ± 0.4 kcal/mol

reactant: OC1CSS1
product: OSC1CS1
barrier: 63.0 ± 0.4 kcal/mol
reaction energy: 14.2 ± 0.4 kcal/mol

reactant: OC1CSS1
product: OCC1SS1
barrier: 67.6 ± 0.4 kcal/mol
reaction energy: 0.9 ± 0.3 kcal/mol

reactant: OC1CSS1
product: O/C=C/SS
barrier: 73.6 ± 0.3 kcal/mol
reaction energy: 1.2 ± 0.3 kcal/mol

* * *

reactant: CP(C)OC(=O)CC(=O)O
product: C=C(O)OP(C)C.O=C=O
barrier: 35.1 ± 0.7 kcal/mol
reaction energy: 17.5 ± 0.7 kcal/mol

reactant: CP(C)OC(=O)CC(=O)O
product: C=PC.O=C(O)CC(=O)O
barrier: 64.5 ± 0.7 kcal/mol
reaction energy: 37.4 ± 0.7 kcal/mol

reactant: CP(C)OC(=O)CC(=O)O
product: CP(C)O.O=C=CC(=O)O
barrier: 66.2 ± 0.7 kcal/mol
reaction energy: 30.1 ± 0.7 kcal/mol

reactant: CP(C)OC(=O)CC(=O)O
product: CP(C)OC(=O)C=C(O)O
barrier: 69.0 ± 0.7 kcal/mol
reaction energy: 7.0 ± 0.7 kcal/mol

reactant: CP(C)OC(=O)CC(=O)O
product: CP(C)OC(=O)C=C=O.O
barrier: 74.2 ± 0.7 kcal/mol
reaction energy: 30.4 ± 0.7 kcal/mol

reactant: CP(C)OC(=O)CC(=O)O
product: CC(=O)OP(C)C.O=C=O
barrier: 75.6 ± 0.7 kcal/mol
reaction energy: -8.2 ± 0.7 kcal/mol